Ring closure (ring of 4), calculated (gas phase, electronic energies; closed-shell steps only; ±0.6 kcal/mol)

barrier, reaction energy in kcal/mol
C=C=NC(=C)ON → C=C1CC(ON)=N1: 34, -9
C=C(NN)/C(=C/C)C(C)O → C[C@H](O)C1=C(NN)C[C@H]1C: 43, 7
CC1=C=NC(C)C=C1 → CC1=C[C@H]2C1=N[C@@H]2C: 50, 22
C=C(OC)C(C)=O → COC1=C(C)OC1: 64, 34
C=C(OC)C(=N)NC → CNC1=C(OC)CN1: 65, 33
C=C1NC(C)(F)C1=C → CC1(F)NC2=C1CC2: 78, 47